Isomers by computed energy, kcal/mol (gas phase, electronic energies; best shapes found; ±0.6 kcal/mol)

CCO/C(S)=N/COC < C=NC(S)(OC)OCC < C=[NH+]C([S-])(OC)OCC
0.0, 10.0, 26.8